Calculated barriers (electronic energies, gas phase; closed-shell steps only; from a machine-learned potential)

Start: COC[C@H]1[C@H]2[C@H](c3ccccc3)[C@@H]12
  COCC1C=C(c2ccccc2)C1   Ea = 254 ± 2 kJ/mol
  COCCC1=CC1c1ccccc1   Ea = 545 ± 2 kJ/mol


Start: C[C@H]1OC(=C=S)SC[C@H]1F
  C=CC(F)CSC(=O)C=S   Ea = 192 ± 3 kJ/mol
  C[C@H]1O[C@]2(C[C@H]1F)SC2=S   Ea = 257 ± 9 kJ/mol
  CC1C=CSC(=C=S)O1.F   Ea = 276 ± 3 kJ/mol